Calculated reactions, lowest barriers found (gas phase, electronic energies; relative to separate molecules; products apart, ions in contact; closed-shell steps only)

# FC1=CC2=CN=CCC12
1. F/C1=C/C/C=N\C=C=C1; barrier 36 ± 1 kcal/mol; energy change 13 ± 1 kcal/mol  (ring opening)
2. C=C/N=C\C1=CC(F)=C1; barrier 51 ± 1 kcal/mol; energy change 49 ± 1 kcal/mol  (ring opening)
3. FC1=CC2=C1CCN=C2; barrier 66 ± 1 kcal/mol; energy change 34 ± 1 kcal/mol  ([1,5] hydrogen shift)
4. FC1=C[C@H]2C=N[C@@H]3C[C@]123; barrier 75 ± 2 kcal/mol; energy change 15 ± 1 kcal/mol
5. F[C@]12C=C3C=N[C@H](C1)[C@@H]32; barrier 79 ± 1 kcal/mol; energy change 21 ± 1 kcal/mol
6. F[C@]12[C@@H]3[C@@H]4C[C@H]1[C@]32C=N4; barrier 84 ± 2 kcal/mol; energy change 43 ± 1 kcal/mol
7. FC1=CC2=C1CC=NC2; barrier 85 ± 1 kcal/mol; energy change 35 ± 1 kcal/mol  ([1,3] hydrogen shift)

# C#CC1=CCN1.CC(O)CNBr
1. CC(CNBr)O/C=C/C1=CCN1; barrier 54 ± 1 kcal/mol; energy change -32 ± 1 kcal/mol  (addition)
2. C#C[C@H]1NC[C@@H]1O[C@@H](C)CNBr; barrier 61 ± 1 kcal/mol; energy change -16 ± 1 kcal/mol  (addition)

# CC(CF)N(C)N(C)C
1. C=C(C)N(C)N(C)C.F; barrier 66 ± 1 kcal/mol; energy change 7 ± 1 kcal/mol  (loss of hydrogen fluoride)
2. C/N=C(\C)CF.CNC; barrier 66 ± 1 kcal/mol; energy change -6 ± 1 kcal/mol  (loss of dimethylamine)

# C=C([C@](C)([SiH3])Cl)[C@@](N)(O)Br
1. Br.C=C(C(N)=O)C(C)([SiH3])Cl; barrier 5 ± 1 kcal/mol; energy change -10 ± 1 kcal/mol  (loss of hydrogen bromide)
2. C=C(C(=[NH2+])O)C(C)([SiH3])Cl.[Br-]; barrier 5 ± 1 kcal/mol; energy change -6 ± 1 kcal/mol  (dissociation)
3. C=C1[C@](N)(Br)O[SiH2][C@]1(C)Cl.[H][H]; barrier 40 ± 1 kcal/mol; energy change -12 ± 1 kcal/mol  (loss of hydrogen)
4. C=C([C@@H](C)[SiH2]Cl)[C@@](N)(O)Br; barrier 40 ± 1 kcal/mol; energy change -42 ± 1 kcal/mol
5. C=C([SiH3])C(=C)C(N)(O)Br.Cl; barrier 43 ± 1 kcal/mol; energy change 13 ± 1 kcal/mol  (loss of hydrogen chloride)

# C=COC[SiH](C)C(=N)N
1. C=COC[SiH](C)N.[C-]#[NH+]; barrier 52 ± 1 kcal/mol; energy change 14 ± 1 kcal/mol
2. C=[Si](C)C(=N)N.CC=O; barrier 59 ± 1 kcal/mol; energy change 21 ± 1 kcal/mol  (loss of acetaldehyde)
3. C[SiH]1COCCNC1=N; barrier 63 ± 1 kcal/mol; energy change -6 ± 1 kcal/mol
4. C=COC[SiH](C)C#N.N; barrier 63 ± 1 kcal/mol; energy change 0 ± 1 kcal/mol  (loss of ammonia)
5. C=CO.C=[Si](C)C(=N)N; barrier 78 ± 1 kcal/mol; energy change 30 ± 1 kcal/mol
6. C[C@H]1C[Si@@H](C(=N)N)CO1; barrier 86 ± 1 kcal/mol; energy change -13 ± 1 kcal/mol

# C=C(C)C(Br)NCC
1. C=C(C)/C=[NH+]/CC.[Br-]; barrier 17 ± 1 kcal/mol; energy change 4 ± 1 kcal/mol  (dissociation)
2. CC(C)=CBr.CC=N; barrier 64 ± 1 kcal/mol; energy change 17 ± 1 kcal/mol
3. CC1(C)CCNC1Br; barrier 94 ± 1 kcal/mol; energy change -16 ± 1 kcal/mol

# C[C@H](O)[C@@H](C)N(C)S
1. C=CC(C)N(C)S.O; barrier 73 ± 1 kcal/mol; energy change 15 ± 1 kcal/mol  (loss of water)
2. C/C=C(/C)N(C)S.O; barrier 74 ± 1 kcal/mol; energy change 12 ± 1 kcal/mol  (loss of water)
3. C=CC(C)O.CNS; barrier 75 ± 1 kcal/mol; energy change 21 ± 1 kcal/mol
4. C.CC(C=O)N(C)S; barrier 90 ± 1 kcal/mol; energy change 11 ± 1 kcal/mol  (loss of methane)
5. CC=O.CCN(C)S; barrier 94 ± 1 kcal/mol; energy change 14 ± 1 kcal/mol  (loss of acetaldehyde)

# N/C=C/OCCl.N=NC1CC1=S
1. N=[N+]1[CH-]CC(=S)[C@H](N)[C@H]1OCCl; barrier 16 ± 1 kcal/mol; energy change -45 ± 1 kcal/mol
2. N=N[C@H]1C=C1S[C@H](N)COCCl; barrier 31 ± 1 kcal/mol; energy change -15 ± 1 kcal/mol  (addition)

# C[C@]12OC[Si@H]1NCN2N
1. C=C1N(N)CN[SiH]1CO; barrier 36 ± 1 kcal/mol; energy change -7 ± 1 kcal/mol
2. CC1=NCN[SiH](N)CO1; barrier 50 ± 1 kcal/mol; energy change -59 ± 1 kcal/mol
3. CC1=[N+]([NH-])CN[SiH2]CO1; barrier 50 ± 1 kcal/mol; energy change 17 ± 1 kcal/mol

# CC(=N)C1=COCOC1C
1. C/C=C(\COC=O)C(C)=N; barrier 79 ± 1 kcal/mol; energy change -5 ± 1 kcal/mol
2. C[C@H]1OCOC[C@@]12CC2=N; barrier 84 ± 2 kcal/mol; energy change 29 ± 1 kcal/mol
3. C=C(N)C1=COCOC1C; barrier 87 ± 1 kcal/mol; energy change 6 ± 1 kcal/mol  ([1,3] hydrogen shift)
4. C.CC1OCOC=C1C#N; barrier 102 ± 1 kcal/mol; energy change 6 ± 1 kcal/mol  (loss of methane)

# O=C=NC1C=C1P
1. O=C=N/C=C/C#[PH2]; barrier 29 ± 1 kcal/mol; energy change 23 ± 1 kcal/mol  (ring opening)
2. N#COC1(P)C=C1; barrier 39 ± 1 kcal/mol; energy change 28 ± 1 kcal/mol  ([3,3] sigmatropic shift)
3. O=C/N=C\C=C=P; barrier 40 ± 1 kcal/mol; energy change -5 ± 1 kcal/mol
4. N=C=O.P=C1C=C1; barrier 46 ± 1 kcal/mol; energy change 18 ± 1 kcal/mol  (loss of isocyanic acid)

# C=CC(C)=C=NCC
1. CC/N=C1/CC=C1C; barrier 37 ± 1 kcal/mol; energy change -1 ± 1 kcal/mol  (ring closure (ring of 4))
2. C=C.C=CC(C)C#N; barrier 41 ± 1 kcal/mol; energy change 1 ± 1 kcal/mol  (loss of ethylene)
3. CCC/C=C(/C)C#N; barrier 48 ± 2 kcal/mol; energy change -30 ± 1 kcal/mol  ([1,5] shift of a group)
4. C/C=N\[C]/C(C)=C\C; barrier 57 ± 1 kcal/mol; energy change 21 ± 1 kcal/mol  ([1,6] hydrogen shift)
5. C/C=C1\C\C1=N/CC; barrier 70 ± 1 kcal/mol; energy change 23 ± 1 kcal/mol
6. C=C/C(C)=C\N=C\C; barrier 72 ± 1 kcal/mol; energy change -12 ± 1 kcal/mol  ([1,3] hydrogen shift)